Lowest calculated barriers found (gas phase, electronic energies; relative to the pair in contact; products in contact)

product, reaction energy, barrier (kJ/mol)

Reactions of C=CCC1=CC1.C=C[O-]
C=CO.C=C[CH-]C1=CC1	3 ± 2	28 ± 2  (hydrogen transfer between molecules)
C=CCC1(CC=O)[CH-]C1	-30 ± 2	56 ± 2  (addition)
C=C[CH-]C1=CC1.CC=O	-20 ± 2	61 ± 2  (hydrogen transfer between molecules)
C=CCC1(OC=C)[CH-]C1	30 ± 2	77 ± 2  (addition)
[CH-]=C(CC=C)COC=C	10 ± 2	127 ± 2
C=CC/[C-]=C/COC=C	8 ± 2	147 ± 2
C=CC/C(=C/[CH2-])OC=C	-51 ± 2	179 ± 2


Reactions of C=C[O-].FC1=CC1
C=CO.FC1=[C-]C1	25 ± 2	27 ± 2  (hydrogen transfer between molecules)
C=COC/C=[C-]/F	-57 ± 2	122 ± 2
C=CO/C=C(\[CH2-])F	-82 ± 2	132 ± 2


Reactions of C=C[O-].FC(F)(F)OC1=CC1
O=CCC1=CC1.[O-]C(F)(F)F	-210 ± 3	53 ± 3  (substitution at carbon)
C=COC/C=[C-]/OC(F)(F)F	-93 ± 3	110 ± 3
C=CO/C=C(\[CH2-])OC(F)(F)F	-89 ± 3	131 ± 3
[CH-]=C(COC=C)OC(F)(F)F	-42 ± 3	151 ± 3